Calculated reactions, lowest barriers found (electronic energies, gas phase; reactants and products apart; closed-shell steps only)

Reactant: C=C1CC=C(Cl)C1=C
Product: ClC1=CCC2=C1CC2
Barrier: 56.8 ± 0.6 kcal/mol
Reaction energy: +24.4 ± 0.6 kcal/mol

Reactant: C=C1CC=C(Cl)C1=C
Product: C=C1C=CC(Cl)=C1C
Barrier: 80.4 ± 0.6 kcal/mol
Reaction energy: -4.5 ± 0.6 kcal/mol

Reactant: CP1CC=C=C(S)O1
Product: CP1CC=CC(=S)O1
Barrier: 20.9 ± 0.6 kcal/mol
Reaction energy: -44.5 ± 0.6 kcal/mol

Reactant: CP1CC=C=C(S)O1
Product: C#CC(=O)S.C=PC
Barrier: 44.6 ± 0.6 kcal/mol
Reaction energy: +26.1 ± 0.6 kcal/mol

Reactant: C=CC(O)Cc1ccccc1
Product: O[C@@H]1CC2=C[C@@H]3C=C[C@H]2[C@H]1C3
Barrier: 56.5 ± 0.5 kcal/mol
Reaction energy: +29.7 ± 0.5 kcal/mol

Reactant: C=CC(O)Cc1ccccc1
Product: C=C1C=CC=CC1.C=CC=O
Barrier: 57.6 ± 0.5 kcal/mol
Reaction energy: +44.3 ± 0.5 kcal/mol

Reactant: C=CC(O)Cc1ccccc1
Product: O[C@@H]1C=C2C=CC=C[C@@H]2CC1
Barrier: 73.5 ± 0.4 kcal/mol
Reaction energy: +8.2 ± 0.5 kcal/mol

Reactant: C=CC(O)Cc1ccccc1
Product: C[C@@H]1[C@H](O)[C@H]1c1ccccc1
Barrier: 78.5 ± 2.1 kcal/mol
Reaction energy: +6.8 ± 0.4 kcal/mol

Reactant: C=CC(O)Cc1ccccc1
Product: C=CC=O.Cc1ccccc1
Barrier: 88.1 ± 0.5 kcal/mol
Reaction energy: +12.2 ± 0.5 kcal/mol

Reactant: C/C(=C/O)NO.C1NOCO1
Product: C[C@@H](NO)[C@H](O)N1COCO1
Barrier: 73.7 ± 0.8 kcal/mol
Reaction energy: -19.1 ± 0.8 kcal/mol

Reactant: CCS/C(C(=O)C#N)=C(\O)Cl
Product: CC[SH+]/C(C(=O)C#N)=C(\[O-])Cl
Barrier: 15.3 ± 0.8 kcal/mol
Reaction energy: +10.7 ± 0.8 kcal/mol

Reactant: CCS/C(C(=O)C#N)=C(\O)Cl
Product: CCSC(=C=O)C(=O)C#N.Cl
Barrier: 49.9 ± 0.8 kcal/mol
Reaction energy: +7.5 ± 0.8 kcal/mol

Reactant: CCS/C(C(=O)C#N)=C(\O)Cl
Product: CCSC(=C=O)C(=O)Cl.[C-]#[NH+]
Barrier: 56.9 ± 0.8 kcal/mol
Reaction energy: +20.3 ± 0.8 kcal/mol

Reactant: CCS/C(C(=O)C#N)=C(\O)Cl
Product: C=C.N#CC(=O)C(=S)C(O)Cl
Barrier: 61.1 ± 0.8 kcal/mol
Reaction energy: +33.0 ± 0.8 kcal/mol

Reactant: CCC(O)/C=C\N
Product: CC/C=C\C=N.O
Barrier: 42.8 ± 0.5 kcal/mol
Reaction energy: +11.6 ± 0.5 kcal/mol

Reactant: CCC(O)/C=C\N
Product: CCC(O)CC=N
Barrier: 56.0 ± 0.5 kcal/mol
Reaction energy: -3.4 ± 0.5 kcal/mol

Reactant: CCC(O)/C=C\N
Product: CC.N=C/C=C/O
Barrier: 66.6 ± 0.5 kcal/mol
Reaction energy: +17.2 ± 0.5 kcal/mol

Reactant: CCC(O)/C=C\N
Product: CC[C@@H]1O[C@H]1CN
Barrier: 78.3 ± 0.5 kcal/mol
Reaction energy: +14.9 ± 0.5 kcal/mol

Reactant: CC1=CC=CC1.COC#CBr
Product: COC1=C(Br)[C@@]2(C)C=C[C@@H]1C2
Barrier: 16.2 ± 0.8 kcal/mol
Reaction energy: -49.6 ± 0.8 kcal/mol

Reactant: CC1=CC=CC1.COC#CBr
Product: COC1=C(Br)[C@@H]2C=C[C@@]1(C)C2
Barrier: 16.9 ± 0.8 kcal/mol
Reaction energy: -49.5 ± 0.8 kcal/mol

Reactant: CC1=CC=CC1.COC#CBr
Product: C=C1CC=CC1/C(=C/Br)OC
Barrier: 28.9 ± 0.8 kcal/mol
Reaction energy: -46.8 ± 0.8 kcal/mol

Reactant: CC1=CC=CC1.COC#CBr
Product: CO/C(=C\Br)C1C=CC=C1C
Barrier: 29.9 ± 0.8 kcal/mol
Reaction energy: -52.8 ± 0.8 kcal/mol

Reactant: NC(Cl)C(=O)C1=C=NCCS1
Product: C=C.N#CC(=S)C(=O)C(N)Cl
Barrier: 22.2 ± 0.8 kcal/mol
Reaction energy: +6.3 ± 0.8 kcal/mol

Reactant: NC(Cl)C(=O)C1=C=NCCS1
Product: Cl.N=CC(=O)C1=C=NCCS1
Barrier: 28.1 ± 0.8 kcal/mol
Reaction energy: +19.7 ± 0.8 kcal/mol

Reactant: NC(Cl)C(=O)C1=C=NCCS1
Product: C=NC#CC(=O)C(N)Cl.C=S
Barrier: 51.0 ± 0.8 kcal/mol
Reaction energy: +42.7 ± 0.8 kcal/mol